Calculated reactions, lowest barriers found (gas phase, electronic energies; relative to separate molecules; products apart, ions in contact; closed-shell steps only; machine-learned potential)

Start: CN1C[C@H]2[C@H](Cl)[C@]21C
→ C=NC[C@@H]1[C@@H](C)[C@H]1Cl: activation energy 254 ± 9 kJ/mol   energy change -65 ± 2 kJ/mol
Start: N#CC(=S)C(=O)C=O
→ N#CC(S)=C=O.[C-]#[O+]: activation energy 126 ± 2 kJ/mol   energy change -41 ± 2 kJ/mol  (loss of carbon monoxide)
→ O=CC(=O)N=C=C=S: activation energy 280 ± 3 kJ/mol   energy change +120 ± 9 kJ/mol  ([1,3] shift of a group)
Start: COCN(C)CCS
→ C=CS.CNCOC: activation energy 272 ± 2 kJ/mol   energy change +85 ± 2 kJ/mol
→ C=CN(C)COC.S: activation energy 310 ± 2 kJ/mol   energy change +64 ± 2 kJ/mol  (loss of hydrogen sulfide)
→ C=S.COCN(C)C: activation energy 319 ± 2 kJ/mol   energy change +119 ± 2 kJ/mol
→ C.CN(C=O)CCS: activation energy 417 ± 3 kJ/mol   energy change -78 ± 2 kJ/mol  (loss of methane)
→ CCN(CO)CCS: activation energy 493 ± 9 kJ/mol   energy change -37 ± 2 kJ/mol
Start: C#CON=C=N.C=C(N=S)/C([O-])=C/O[S+]=O
→ C=C(/N=[S+]\C=C=O)/C([O-])=C/O[S+]=O.[N-]=C=N: activation energy -10 ± 10 kJ/mol   energy change -264 ± 10 kJ/mol
Start: O=C=NOC1(O)C=C1Cl
→ N#CO/C=C(/Cl)C(=O)O: activation energy 111 ± 3 kJ/mol   energy change -306 ± 3 kJ/mol
→ O=C=NOC(=O)/C=C/Cl: activation energy 111 ± 3 kJ/mol   energy change -223 ± 3 kJ/mol
→ C=C(Cl)C(=O)ON=C=O: activation energy 117 ± 3 kJ/mol   energy change -210 ± 3 kJ/mol
→ O=NC(=O)C1C(O)=C1Cl: activation energy 161 ± 9 kJ/mol   energy change +63 ± 9 kJ/mol  ([3,3] sigmatropic shift)
→ O=NC(=O)C1(Cl)C=C1O: activation energy 164 ± 9 kJ/mol   energy change +37 ± 9 kJ/mol  ([3,3] sigmatropic shift)
→ O=C1C=C1Cl.O=C=NO: activation energy 166 ± 3 kJ/mol   energy change +24 ± 3 kJ/mol
Start: C/C=C(\C)CC.C=CNNC
→ C/C=C(\C)[C@H](C)[C@@H](C)NNC: activation energy 189 ± 4 kJ/mol   energy change -90 ± 3 kJ/mol  (addition)